Lowest calculated barriers found (electronic energies, gas phase; products apart; from a machine-learned potential)

product, barrier, reaction energy (kcal/mol)

BrCCC1CN1
[CH2-]/[NH+]=C/CCBr	49.8 ± 0.5	23.8 ± 0.4
[CH2-]/[NH+]=C\CCBr	51.8 ± 0.5	21.0 ± 0.4
NC/C=C/CBr	66.6 ± 0.4	-9.1 ± 0.4
C1=NC1.CCBr	108.8 ± 0.4	32.9 ± 0.4

CO[C@H]1C[C@](O)([SiH3])N1
COC(N)CC(=O)[SiH3]	40.3 ± 0.6	-13.1 ± 0.6
CO.OC1([SiH3])CC=N1	63.2 ± 0.6	21.3 ± 0.6

O=C1OC2=C(C2)N(F)S1
O=C1C/C1=N\F.O=C=S	19.1 ± 0.7	-36.3 ± 0.6
O=C1OC2(F)CC2=NS1	21.2 ± 0.6	-71.6 ± 0.6
O=C(F)S/N=C1/CC1=O	22.6 ± 0.6	-66.8 ± 0.6
O=C1O[C@]23C[C@@]2(F)N3S1	25.7 ± 2.1	-48.9 ± 0.7

CN(N)C(=C=C(F)Br)CN
C=[N+](N)[C-](/C=C(/F)Br)CN	33.6 ± 0.7	9.5 ± 0.7
CN(N)C1(/C=C(/F)Br)CN1	47.2 ± 0.7	0.9 ± 0.7
CC(/C(CN)=N/N)=C(\F)Br	65.1 ± 0.7	-31.2 ± 0.7